Calculated reaction energies (gas phase, no zero-point energy; reactants and products apart; closed-shell steps only; ±0.03 eV)

Reactant: CNC1(N)CCNC1
Product: CN.N=C1CCNC1
Reaction energy: 0.65 eV

Reactant: CNC1(N)CCNC1
Product: C/N=C1\CCNC1.N
Reaction energy: 0.42 eV

Reactant: CNC1(N)CCNC1
Product: C/N=C1/CCNC1.N
Reaction energy: 0.43 eV

Reactant: CNC1(N)CCNC1
Product: CCNCC(=N)NC
Reaction energy: -0.13 eV

Reactant: CC1(C=S)CO1.CCNSN
Product: CCN(SN)SCC1(C)CO1
Reaction energy: -0.51 eV

Reactant: CC1(C=S)CO1.CCNSN
Product: CCN(CC(C)(O)C=S)SN
Reaction energy: -1.33 eV

Reactant: CC1(C=S)CO1.CCNSN
Product: CC1CO1.CCN(C=S)SN
Reaction energy: -0.36 eV

Reactant: [BH3-]OC(=[OH+])CC(F)(F)F
Product: F.[BH3-]OC(=[OH+])C=C(F)F
Reaction energy: 1.16 eV

Reactant: [BH3-]OC(=[OH+])CC(F)(F)F
Product: BO/C(O)=C\C(F)(F)F.[H][H]
Reaction energy: 0.79 eV

Reactant: [BH3-]OC(=[OH+])CC(F)(F)F
Product: BOC(O)(F)CC(F)F
Reaction energy: -0.89 eV

Reactant: [BH3-]OC(=[OH+])CC(F)(F)F
Product: B.CC(F)(F)F.O=C=O
Reaction energy: 0.38 eV

Reactant: C=C(S)CO.C=CC1NC1=S
Product: C[C@@H](CC(=S)CO)[C@H]1NC1=S
Reaction energy: -1.33 eV

Reactant: C=C(S)CO.C=CC1NC1=S
Product: C[C@@H](CC(=S)CO)[C@@H]1NC1=S
Reaction energy: -1.34 eV

Reactant: C=C(S)CO.C=CC1NC1=S
Product: OCC(=S)CCCC1NC1=S
Reaction energy: -1.25 eV

Reactant: C=C(S)CO.C=CC1NC1=S
Product: C=C[C@@H]1N[C@H]1SCC(=S)CO
Reaction energy: -1.09 eV

Reactant: C=C(S)CO.C=CC1NC1=S
Product: C=C[C@@H]1N=C1S[C@](C)(S)CO
Reaction energy: -1.05 eV

Reactant: C=C(S)CO.C=CC1NC1=S
Product: C=C(CO)SCCC1NC1=S
Reaction energy: -0.96 eV